Isomers by computed energy, kcal/mol (electronic energies, gas phase; best shapes found; ±0.6 kcal/mol)

CCC1=C(N)C(=O)S1  0
CC1C(=O)C(N)=C1S  3
CCC(=S)C(N)=C=O  6
CC1S/C1=C(\N)C=O  8
NC1(C=O)CCC1=S  13
C/C=C(\S)C(N)=C=O  16
CC[C-]1[S+]2NC12C=O  20

---

[BH3-][SiH](F)C(=C=C)C#[O+]  0
B[SiH2]C(=C=C)C(=O)F  9
B[SiH2]/C(C#C)=C(/O)F  27

---

N=C(Cl)C(=C=O)C(=O)O  0
NC(Cl)=C1C(=O)OC1=O  2
N=C(Cl)C1C(=O)OC1=O  6

---

Cl[C@H]1C[C@H]2C[C@@H]1ON2  0
Cl[C@]12CC[C@H](C1)NO2  1
ONC1CC=C(Cl)C1  5
C=CC(Cl)C/C=N/O  11